Computed reactions, easiest found (gas phase, electronic energies; products apart; ±0.7 kcal/mol)

CC#CCC(CO)[N+](=O)[O-]

| product | reaction energy (kcal/mol) | barrier (kcal/mol) | kind |
|---|---|---|---|
| C=O.CC#CC/C=[N+](\[O-])O | +34.8 | 43.9 | loss of formaldehyde |
| CC#C/C=C\CO.O=NO | +19.7 | 47.3 |  |
| CC#CCC(CO)ON=O | +2.2 | 63.1 | [1,2] shift of a group |